Substituent effects on [R]C1=CC1 with hydrogen bromide (addition), calculated (electronic energies, gas phase; relative to separate molecules; lowest routes found; machine-learned potential)

R = methylthio: Br.CSC1=CC1 → CSC1(Br)CC1

| R | barrier (kcal/mol) | reaction energy (kcal/mol) |
|---|---|---|
| dimethylamino | -5.1 ± 0.5 | -45.4 ± 0.5 |
| methylthio | 6.3 ± 0.4 | -41.0 ± 0.5 |
| 2-furyl | 13.6 ± 0.8 | -39.9 ± 0.7 |
| mercapto | 13.9 ± 0.4 | -40.6 ± 0.4 |
| 4-chlorophenyl | 17.3 ± 2.2 | -39.9 ± 0.8 |
| 2-hydroxyethyl | 18.4 ± 0.5 | -43.0 ± 0.5 |
| isopropenyl | 19.0 ± 2.1 | -40.0 ± 0.5 |
| 4-(trifluoromethyl)phenyl | 19.9 ± 2.2 | -40.0 ± 1.0 |
| cyclobutyl | 20.5 ± 0.6 | -44.4 ± 0.6 |
| propynyl | 21.0 ± 2.1 | -40.1 ± 0.6 |
| 4-pyridyl | 21.9 ± 2.1 | -40.1 ± 0.7 |
| benzyl | 22.2 ± 0.8 | -44.5 ± 0.8 |
| methoxymethyl | 24.0 ± 0.5 | -45.5 ± 0.6 |
| chloro | 24.9 ± 0.4 | -42.7 ± 0.4 |